Computed activation energies (gas phase, electronic energies; relative to separate molecules; closed-shell steps only)

C=C=C=C=NO.O=CC(F)CO
1. C=C=C(/C=N\O)C(F)(C=O)CO; activation energy 37.1 ± 2.2 kcal/mol  (addition)
2. C=C=C/C(=N\O)OCC(F)C=O; activation energy 41.9 ± 0.9 kcal/mol  (addition)
C=CC1(F)CN1.NC(O)C[SiH3]
1. C=CC1=NC1.F.NC(O)C[SiH3]; activation energy 36.4 ± 0.8 kcal/mol  (loss of hydrogen fluoride)
2. C[C@H]([SiH2]C[C@H](N)O)[C@]1(F)CN1; activation energy 51.6 ± 0.8 kcal/mol  (addition)
CCC[C@H](Cl)[C@H](C)F
1. CC/C=C/C(C)F.Cl; activation energy 57.8 ± 0.6 kcal/mol  (loss of hydrogen chloride)
2. CCC/C=C(\C)F.Cl; activation energy 61.6 ± 0.6 kcal/mol  (loss of hydrogen chloride)
3. C=CC(Cl)CCC.F; activation energy 62.9 ± 0.6 kcal/mol  (loss of hydrogen fluoride)
4. C/C=C(/Cl)CCC.F; activation energy 64.8 ± 0.6 kcal/mol  (loss of hydrogen fluoride)
5. CC[C@H](CCl)[C@H](C)F; activation energy 76.2 ± 0.6 kcal/mol
6. C[C@@H]1[C@@H](C)C[C@@H]1Cl.F; activation energy 92.3 ± 0.6 kcal/mol  (loss of hydrogen fluoride)
CCC(F)OC1CC1
1. C/C=C/OC1CC1.F; activation energy 56.0 ± 0.6 kcal/mol  (loss of hydrogen fluoride)
2. C=C(C)OC(F)CC; activation energy 70.9 ± 2.1 kcal/mol
3. C/C=C/OC(F)CC; activation energy 71.1 ± 2.1 kcal/mol
4. C=CCOC(F)CC; activation energy 71.4 ± 0.6 kcal/mol
5. CCC=O.FC1CC1; activation energy 86.8 ± 0.6 kcal/mol
6. C1=CC1.CCC(O)F; activation energy 87.9 ± 0.6 kcal/mol
7. CC(F)COC1CC1; activation energy 118.1 ± 0.6 kcal/mol
N#CC1=C(CF)CC(=O)O1
1. N#CC(=O)C(C=C=O)CF; activation energy 59.6 ± 0.7 kcal/mol
2. N#CC(=O)/C(=C\C=O)CF; activation energy 64.7 ± 0.7 kcal/mol
3. N=C=C1OC(=O)C/C1=C\F; activation energy 65.5 ± 0.7 kcal/mol  ([1,5] hydrogen shift)
4. N#Cc1oc(O)cc1CF; activation energy 75.4 ± 0.7 kcal/mol  ([1,3] hydrogen shift)
O=CC1COC(=S)C1
1. C=O.S=C1CC=CO1; activation energy 62.8 ± 0.6 kcal/mol  (loss of formaldehyde)
2. C=C1OCC=COS1; activation energy 64.9 ± 0.6 kcal/mol  ([3,3] sigmatropic shift)
3. O/C=C1\COC(=S)C1; activation energy 69.7 ± 0.6 kcal/mol  ([1,3] hydrogen shift)
4. O=CC(C=C=S)CO; activation energy 82.8 ± 0.6 kcal/mol
5. O=CC(C=O)CC=S; activation energy 82.9 ± 0.6 kcal/mol
6. C=C(S)OCC=C=O; activation energy 84.9 ± 0.7 kcal/mol
CCO/C(C)=N\CS
1. CCO/C(C)=[NH+]\C[S-]; activation energy 32.9 ± 0.6 kcal/mol  ([1,3] hydrogen shift)
2. CC.CC(=O)/N=C/S; activation energy 68.4 ± 0.6 kcal/mol  (loss of ethane)
O=CC1=CCC1.OB1C2=CNP12
1. O=C[C@]12CC[C@H]1[C@]21C=[NH+]P=[B-]1O; activation energy -3.8 ± 0.8 kcal/mol
2. O=BP1NC=C1C1CC/C1=C/O; activation energy -1.1 ± 1.0 kcal/mol
3. O=CC1(C23C=NP2B3O)CCC1; activation energy 38.3 ± 0.9 kcal/mol  (addition)
CC#CC1=NC1C
1. [C-]#[N+]C(C)C#CC; activation energy 50.6 ± 0.5 kcal/mol
2. C=CN=C=C=CC; activation energy 52.5 ± 0.5 kcal/mol
3. C=C=C=C=NCC; activation energy 69.6 ± 0.5 kcal/mol
4. C=C=C=C1NC1C; activation energy 70.5 ± 0.5 kcal/mol  ([1,5] hydrogen shift)
5. C=C.CC#CC#N; activation energy 71.2 ± 0.5 kcal/mol  (loss of ethylene)
6. CC1N=C1C1=CC1; activation energy 74.3 ± 0.5 kcal/mol
C=C(C#N)[C@H](N)[C@H](C)O
1. C[C@H](O)[C@H]1[NH2+]C[C-]1C#N; activation energy 56.7 ± 0.6 kcal/mol  (ring closure (ring of 4))
2. C=C1C(=N)O[C@@H](C)[C@H]1N; activation energy 67.6 ± 0.6 kcal/mol
3. C=C(C#N)/C(N)=C\C.O; activation energy 71.2 ± 0.6 kcal/mol  (loss of water)
4. C=CC(N)C(=C)C#N.O; activation energy 71.6 ± 0.6 kcal/mol  (loss of water)
5. C/C(C#N)=C(/N)C(C)O; activation energy 75.2 ± 0.6 kcal/mol  ([1,3] hydrogen shift)
6. C.C=C(C#N)C(N)C=O; activation energy 91.4 ± 0.6 kcal/mol  (loss of methane)
C=NC1(C#CC)CC(=S)O1
1. C=NC(=C)C#CC.O=C=S; activation energy 20.6 ± 0.7 kcal/mol  (retro-[2+2] cycloaddition)
2. C=[N+]=C(C#CC)CC([O-])=S; activation energy 29.6 ± 2.1 kcal/mol  (ring opening)
3. C#N.CC=C=C1CC(=S)O1; activation energy 47.6 ± 0.7 kcal/mol  (loss of hydrogen cyanide)
4. C=NC1(C#CC)C=C(S)O1; activation energy 74.9 ± 0.7 kcal/mol
CP1CO[C@](C)(N)[C@H]1S
1. CC(=N)C(S)P(C)CO; activation energy 48.1 ± 0.6 kcal/mol
2. CC(N)OCP(C)C=S; activation energy 71.5 ± 0.6 kcal/mol